Easiest reactions found, calculated (electronic energies, gas phase; products apart; closed-shell steps only)

reactant: C=CC(N=O)N([SiH3])OC
product: C=CC(N=O)N[SiH2]OC
barrier: 44 ± 1 kcal/mol
reaction energy: -79 ± 1 kcal/mol

reactant: C=CC(N=O)N([SiH3])OC
product: C=C/C(N=O)=N/[SiH3].CO
barrier: 49 ± 1 kcal/mol
reaction energy: -23 ± 2 kcal/mol

reactant: C=CC(N=O)N([SiH3])OC
product: CON([SiH3])C1=NOCC1
barrier: 54 ± 1 kcal/mol
reaction energy: -32 ± 1 kcal/mol

reactant: C=CC(N=O)N([SiH3])OC
product: CON([SiH3])C1(N=O)CC1
barrier: 57 ± 1 kcal/mol
reaction energy: 1 ± 1 kcal/mol

reactant: C=CC(N=O)N([SiH3])OC
product: C=CC(N=O)N[SiH3].C=O
barrier: 76 ± 1 kcal/mol
reaction energy: -26 ± 1 kcal/mol

reactant: ClC1(Cl)ONCSO1
product: C=NOC(Cl)(Cl)OS
barrier: 53 ± 1 kcal/mol
reaction energy: 10 ± 1 kcal/mol

reactant: ClC1(Cl)ONCSO1
product: NC=S=O.O=C(Cl)Cl
barrier: 53 ± 1 kcal/mol
reaction energy: -39 ± 1 kcal/mol

reactant: ClC1(Cl)ONCSO1
product: O=C(Cl)ONCSCl
barrier: 63 ± 1 kcal/mol
reaction energy: -27 ± 1 kcal/mol